Lowest calculated barriers found (gas phase, electronic energies; reactants and products apart; closed-shell steps only; from a machine-learned potential, ±0.7 kcal/mol)

**C=CN(C)C.OCCF**
1. CC(OCCF)N(C)C; barrier 31 kcal/mol, ΔE -16 kcal/mol  (addition)

**C=CN(C)C.CS(=O)CF**
1. [CH2-][S+](CF)OC(C)N(C)C; barrier 39 kcal/mol, ΔE 10 kcal/mol  (addition)
2. CN(C)C(CF)CS(C)=O; barrier 58 kcal/mol, ΔE -23 kcal/mol
3. [CH2-][S+](CF)OCCN(C)C; barrier 75 kcal/mol, ΔE 18 kcal/mol  (addition)

**C=CN(C)C.C[Si](C)(C)CF**
1. CC(C[Si](C)(C)CF)N(C)C; barrier 64 kcal/mol, ΔE -16 kcal/mol  (addition)
2. CN(C)C(CF)C[Si](C)(C)C; barrier 67 kcal/mol, ΔE -23 kcal/mol
3. CN(C)CCC[Si](C)(C)CF; barrier 95 kcal/mol, ΔE -16 kcal/mol  (addition)

**C=CN(C)C.FCC1CC1**
1. CN(C)C(F)CCC1CC1; barrier 64 kcal/mol, ΔE -27 kcal/mol
2. C[C@H]([C@@H](F)C1CC1)N(C)C; barrier 70 kcal/mol, ΔE -21 kcal/mol  (addition)

**C=CN(C)C.CC#CCF**
1. C=C=C(CF)C(C)N(C)C; barrier 34 kcal/mol, ΔE -20 kcal/mol  (addition)
2. CC(=C=CF)C(C)N(C)C; barrier 40 kcal/mol, ΔE -19 kcal/mol  (addition)

**CC(=O)O.CF**
1. COC(C)=O.F; barrier 58 kcal/mol, ΔE -3 kcal/mol
2. COC(C)(O)F; barrier 74 kcal/mol, ΔE -1 kcal/mol
3. CC(O)(O)CF; barrier 83 kcal/mol, ΔE 0 kcal/mol  (addition)
4. CC(=O)F.CO; barrier 84 kcal/mol, ΔE 7 kcal/mol

**CC(=O)O.N#CCF.O**
1. CC(O)(O)/N=C(\O)CF; barrier 36 kcal/mol, ΔE -11 kcal/mol

**CC(=O)O.CC(=O)OCF**
1. CC(=O)OC(C)(O)OCF; barrier 14 kcal/mol, ΔE 2 kcal/mol  (addition)
2. C=C(O)OC(C)(O)OCF; barrier 45 kcal/mol, ΔE 29 kcal/mol  (addition)
3. C=C(OCF)OC(C)(O)O; barrier 45 kcal/mol, ΔE 33 kcal/mol  (addition)
4. CC(=O)OC(C)=O.OCF; barrier 46 kcal/mol, ΔE 14 kcal/mol

**CC(=O)O.CP(C)CF**
1. CC(=O)CP(C)CF.O; barrier 80 kcal/mol, ΔE 10 kcal/mol
2. CP(CF)CC(C)(O)O; barrier 81 kcal/mol, ΔE 0 kcal/mol  (addition)

**CC(=O)O.C[Si](C)(C)CF**
1. CC(=O)OC[Si](C)(C)C.F; barrier 58 kcal/mol, ΔE -5 kcal/mol
2. CC(C)(O)O[Si](C)(C)CF; barrier 59 kcal/mol, ΔE -24 kcal/mol
3. CC(O)(CF)O[Si](C)(C)C; barrier 63 kcal/mol, ΔE -28 kcal/mol
4. CC(=O)CF.C[Si](C)(C)O; barrier 68 kcal/mol, ΔE -18 kcal/mol
5. CC(C)=O.C[Si](C)(O)CF; barrier 70 kcal/mol, ΔE -14 kcal/mol
6. CC(=O)C(F)[Si](C)(C)C.O; barrier 76 kcal/mol, ΔE 5 kcal/mol

**N.OCCCF**
1. F.NCCCO; barrier 67 kcal/mol, ΔE -4 kcal/mol

**N.O=CCF**
1. NC(O)CF; barrier 27 kcal/mol, ΔE -15 kcal/mol  (addition)
2. F.NCC=O; barrier 65 kcal/mol, ΔE -6 kcal/mol